Calculated reactions (gas phase, no zero-point energy; from a machine-learned potential)

**BrOC1C=NC1**

| product | barrier (kcal/mol) | kind |
|---|---|---|
| C=N/C=C/OBr | 28.2 ± 0.4 | ring opening |
| C#[N+]CC=O.[Br-] | 34.5 ± 2.0 | loss of bromide |

**CC1=NCSC1CF**

| product | barrier (kcal/mol) | kind |
|---|---|---|
| C=N[C@@]1(C)S[C@H]1CF | 49.4 ± 0.6 | [1,3] shift of a group |
| C=C1SCN=C1C.F | 63.3 ± 0.6 | loss of hydrogen fluoride |
| C=NC(C)C(=S)CF | 69.3 ± 0.6 |  |
| C=N/C(C)=C(\S)CF | 72.7 ± 0.6 |  |
| C=C1NCSC1CF | 73.2 ± 0.6 | [1,3] hydrogen shift |
| C[C-]1[NH+]=CSC1CF | 73.6 ± 0.6 | [1,2] hydrogen shift |
| CF.Cc1cscn1 | 76.8 ± 0.6 | loss of fluoromethane |
| CC(/C=C/F)=N/CS | 77.5 ± 2.1 |  |